Calculated barriers for different R in [R]C=CO with 1,3-butadiene ([4+2] cycloaddition) (gas phase, no zero-point energy; relative to separate molecules; lowest routes found)

R = vinyl: C=C/C=C\O.C=CC=C → C=C[C@@H]1CC=CC[C@@H]1O

| R | barrier (kcal/mol) | reaction energy (kcal/mol) |
|---|---|---|
| vinyl | 27.5 ± 0.4 | -38.5 ± 0.4 |
| methylthio | 26.4 ± 0.6 | -40.0 ± 0.6 |
| mercapto | 27.9 ± 0.6 | -39.6 ± 0.6 |
| H | 25.3 ± 0.3 | -41.7 ± 0.3 |
| 2-hydroxyethyl | 30.3 ± 0.4 | -38.6 ± 0.4 |
| fluoro | 27.1 ± 0.6 | -47.1 ± 0.6 |